Calculated reactions (gas phase, no zero-point energy; relative to separate molecules; ±0.7 kcal/mol)

product, barrier (kcal/mol)

Start: BrC1=C2SC12.NO[SiH2]CBr
NO[Si@@H](CBr)[C@@H]1SC=C1Br	-0.1
BrC[SiH2]ONC1SC=C1Br	13.1